Substitution at oxygen: 6 computed examples (gas phase, electronic energies; relative to the pair in contact; products in contact; machine-learned potential)

(reaction energy, barrier; kJ/mol)
CC#[O+].CCC(=O)O → CC(=O)O.CCC#[O+]: -17 ± 1, 21 ± 1
C=CCCC(=O)O.O=[N+]=O → C=CCCC#[O+].O=[N+]([O-])O: -24 ± 3, 43 ± 3
CC(=O)O.O=[N+]=O → CC#[O+].O=[N+]([O-])O: 52 ± 2, 111 ± 2
CC(=O)O.O=[N+]=O → CC(=[OH+])O[O-].N#[O+]: 105 ± 2, 145 ± 2
O=C(O)COC(F)(F)F.O=[N+]=O → N#[O+].O=C(O)C[O+]([O-])C(F)(F)F: 135 ± 4, 166 ± 4
N#CCCC(=O)O.O=[N+]=O → N#[O+].O=C(O)CCC#[N+][O-]: 40 ± 3, 172 ± 3